Calculated relative energies of isomers, eV (gas phase, no zero-point energy; best shapes found; machine-learned potential, ±0.02 eV)

OC1C=CC(Br)=NC1  0.00
OC1C=CCN=C1Br  0.02
[O-][N+]1=C(Br)C=CCC1  1.46
ON1CC=CC=C1Br  1.68
BrC12CC=CCN1O2  1.84
C=C/C=C\C(Br)=N/O  1.88